Calculated reactions, lowest barriers found (gas phase, no zero-point energy; relative to separate molecules; ±0.8 kcal/mol)

{"reactant": "C=C=CCON.C=CC(O)=C=O", "reactions_kcal_mol": [{"product": "C=C1C(=O)C(O)=CCC1CON", "reaction_energy": -80.0, "barrier": 21.4, "type": "[4+2] cycloaddition"}]}